Calculated reactions, lowest barriers found (gas phase, no zero-point energy; reactants and products apart)

Reactions of O=CCC(F)=S.S=C=C1NC1S
- O=C/C=C(/F)S/C(S)=C1\NC1S: activation energy 13.2 ± 0.8 kcal/mol, ΔE -24.7 ± 0.8 kcal/mol  (addition)
- O[C@@H](CC(F)=S)C(=S)C1=N[C@@H]1S: activation energy 18.0 ± 0.9 kcal/mol, ΔE -29.3 ± 0.8 kcal/mol  (addition)
- FC(=S)/C=C/OC(=S)[C@@H]1N[C@@H]1S: activation energy 20.6 ± 0.8 kcal/mol, ΔE -41.0 ± 0.8 kcal/mol  (addition)
- F.O=CCC(=S)SC1NC1=C=S: activation energy 40.1 ± 0.8 kcal/mol, ΔE -13.7 ± 0.8 kcal/mol

* * *

Reactions of C=C(N)C1(P)CO1
- C=C(N)C(=P)CO: activation energy 43.8 ± 0.5 kcal/mol, ΔE -12.5 ± 0.5 kcal/mol
- CC(=N)C(=P)CO: activation energy 44.4 ± 0.5 kcal/mol, ΔE -18.0 ± 0.5 kcal/mol
- C=[O+][C-](P)C(=C)N: activation energy 50.7 ± 2.1 kcal/mol, ΔE +37.7 ± 0.5 kcal/mol  (ring opening)
- NC1=C(P)COC1: activation energy 55.8 ± 2.1 kcal/mol, ΔE -21.9 ± 0.5 kcal/mol  ([1,3] shift of a group)
- N=C1CC1(P)CO: activation energy 61.8 ± 2.1 kcal/mol, ΔE +6.3 ± 0.5 kcal/mol
- C/C(N)=C(/P)C=O: activation energy 63.4 ± 2.1 kcal/mol, ΔE -31.8 ± 0.5 kcal/mol

* * *

Reactions of C[BH2-]C(C#[O+])Cc1ccccc1
- CBC(C=O)Cc1ccccc1: activation energy 9.2 ± 0.8 kcal/mol, ΔE -21.8 ± 0.8 kcal/mol  ([1,3] hydrogen shift)

* * *

Reactions of CC(=O)C(N)(F)CS
- C[C@@]1(F)O[C@@]1(N)CS: activation energy 39.8 ± 0.6 kcal/mol, ΔE +16.8 ± 0.6 kcal/mol
- C/C(O)=C(\N)F.C=S: activation energy 51.1 ± 0.6 kcal/mol, ΔE +45.0 ± 0.6 kcal/mol
- C[C@@]1(O)N[C@@]1(F)CS: activation energy 58.2 ± 0.6 kcal/mol, ΔE +27.4 ± 0.6 kcal/mol
- C=C(O)C(N)(F)CS: activation energy 73.0 ± 0.6 kcal/mol, ΔE +8.9 ± 0.6 kcal/mol  ([1,3] hydrogen shift)
- C.NC1(F)CSC1=O: activation energy 75.4 ± 0.6 kcal/mol, ΔE +11.4 ± 0.6 kcal/mol  (loss of methane)
- CC(=O)CC(=N)F.S: activation energy 80.9 ± 0.6 kcal/mol, ΔE +13.9 ± 0.6 kcal/mol  (loss of hydrogen sulfide)

* * *

Reactions of C=CC(N)(Br)Br.S=NC[C-]1C2O[S+]12
- CC(S/N=C\[C-]1C2O[S+]12)C(N)(Br)Br: activation energy 12.6 ± 2.2 kcal/mol, ΔE -51.1 ± 2.2 kcal/mol  (addition)

* * *

Reactions of C=C(C)[C@@](O)(SN)[C@H](C)N
- CC(C)=C(O)SN.CC=N: activation energy 51.9 ± 0.7 kcal/mol, ΔE +17.6 ± 0.7 kcal/mol
- C=CN.CC(C)=C(O)SN: activation energy 60.7 ± 0.7 kcal/mol, ΔE +20.6 ± 0.7 kcal/mol
- C=CC(O)(SN)C(=C)C.N: activation energy 74.5 ± 0.7 kcal/mol, ΔE +19.9 ± 0.7 kcal/mol  (loss of ammonia)
- C=C(C)C(=O)SN.CCN: activation energy 98.5 ± 0.7 kcal/mol, ΔE +7.9 ± 0.7 kcal/mol